Easiest reactions found, calculated (electronic energies, gas phase; ±0.6 kcal/mol)

# O=C(Br)C#COCCl

| product | barrier (kcal/mol) | reaction energy (kcal/mol) | kind |
|---|---|---|---|
| O=C=C(Br)[C]OCCl | 28.3 | 15.6 | [1,2] shift of a group |
| O=C=C=C(Br)OCCl | 32.2 | -11.2 | [1,3] shift of a group |
| O=C=C(CCl)C(=O)Br | 46.8 | -48.6 | [1,3] shift of a group |
| O=C(C#CBr)OCCl | 67.6 | -11.9 | [1,3] shift of a group |
| OC(Br)=C=C1OC1Cl | 70.3 | 21.3 |  |